Isomers, calculated energies in kJ/mol (electronic energies, gas phase; best shapes found; from a machine-learned potential, ±3 kJ/mol)

O=C(CC#CF)C[SiH2]Br  0
C=C=C(F)C([SiH3])C(=O)Br  71
FC#CC/C(Br)=C\O[SiH3]  129
O=C(CC#CF)C([SiH3])Br  165
O=CC([SiH3])(Br)CC#CF  177
OC([SiH3])/C(Br)=C\C#CF  227
FC#CC[C@@]1(Br)O[C@@H]1[SiH3]  270
OC(Br)(C=[SiH2])CC#CF  274

N=C1NNC1=O  0
N=C1NOC1=N  97
N1NC2=C1NO2  545

C/C(O)=C(\C)SCC(C)(C)C  0
CC(=S)C(C)OCC(C)(C)C  45
CCC(C)(C)O/C(C)=C(/C)S  52
C/C(S)=C(\C)OCC(C)(C)C  53

C=C(COC=O)CC(C)=O  0
CC1C/C(=C/OC=O)CO1  24
CC1CC(C=O)(C=O)CO1  34
C/C=C/C(=C/OC=O)CO  58
C=CC/C(=C/OC=O)CO  82

CCCC(=N)C(O)CSS  0
CC/C=C(/N)C(O)CSS  8
CCC/C(N)=C(\O)CSS  10

CC1CNOCCS1  0
CC(=S)CCCON  39
C=C(C)SC(C)ON  43
C=C(C)SCCON  56